Computed reactions, easiest found (gas phase, electronic energies)

reactant: CCCC1=NSC1C
product: C/C=C(\CCC)N=S
reaction energy: 67 ± 9 kJ/mol
barrier: 137 ± 9 kJ/mol

reactant: CCCC1=NSC1C
product: CC/C=C1\NSC1C
reaction energy: 56 ± 2 kJ/mol
barrier: 282 ± 3 kJ/mol